Substituent effects on [R]C(CC(N)=O)OC(C)=O (loss of ketene), computed (electronic energies, gas phase; products apart; closed-shell steps only; lowest routes found; from a machine-learned potential, ±0.7 kcal/mol)

R = chloro: CC(=O)OC(Cl)CC(N)=O → C=C=O.NC(=O)CC(O)Cl

barrier relative to R = H, reaction energy (kcal/mol)
R = H, 0, +38
R = silyl, -1, +39
R = chloro, 0, +37
R = 2-oxopropyl, -1, +38
R = carboxymethyl, +1, +37
R = methylthio, -1, +38
(R = H: 78 kcal/mol)